Calculated start, saddle point and product (electronic energies, gas phase; ±0.5 kcal/mol)

C=C(C)C1=CCC1 → C=CC(=C)C(=C)C (ring opening)

Reactant (Å):
C 1.01 1.33 -1.37
C -0.06 0.90 -0.68
C -1.40 1.57 -0.77
C 0.04 -0.26 0.19
C -0.83 -0.91 0.98
C 0.18 -1.93 1.44
C 1.20 -1.18 0.53
H 1.96 0.83 -1.29
H 0.95 2.19 -2.02
H -1.38 2.41 -1.46
H -1.70 1.94 0.22
H -2.16 0.86 -1.09
H -1.87 -0.76 1.21
H -0.02 -2.96 1.15
H 0.42 -1.91 2.51
H 1.59 -1.76 -0.30
H 2.03 -0.71 1.06

Transition state (Å), 37 kcal/mol above it:
C -1.59 0.50 -1.52
C -0.70 0.73 -0.54
C -0.32 2.12 -0.12
C -0.05 -0.37 0.17
C 0.76 -0.34 1.28
C 1.58 -1.50 1.18
C -0.03 -1.74 -0.24
H -2.03 1.31 -2.08
H -1.89 -0.51 -1.77
H 0.75 2.29 -0.26
H -0.87 2.87 -0.70
H -0.54 2.28 0.93
H 0.75 0.34 2.12
H 1.90 -2.08 2.04
H 2.20 -1.62 0.30
H -0.40 -2.49 0.45
H -0.04 -2.03 -1.29

Product (Å), at -3 kcal/mol:
C -1.84 0.63 -1.26
C -0.68 0.64 -0.59
C 0.11 1.90 -0.37
C -0.11 -0.61 -0.03
C 0.41 -0.56 1.35
C 1.52 -1.17 1.76
C -0.05 -1.74 -0.75
H -2.24 1.54 -1.69
H -2.41 -0.28 -1.37
H 1.12 1.79 -0.78
H -0.37 2.75 -0.84
H 0.23 2.10 0.69
H -0.16 0.03 2.06
H 1.85 -1.12 2.79
H 2.14 -1.72 1.06
H 0.31 -2.66 -0.32
H -0.37 -1.75 -1.78

Bond lengths, start to saddle to product (Å; atoms in order): C6–C7 1.56, 2.15, 3.02


CC(=S)/C(S)=C(N)/C(Br)=C\N → C/C(S)=C(\S)C(=N)/C(Br)=C\N ([1,5] hydrogen shift)

Reactant (Å):
C 2.96 0.03 0.16
C 1.72 -0.08 -0.69
S 1.93 -0.66 -2.24
C 0.48 0.35 -0.12
S 0.51 1.18 1.46
C -0.78 0.19 -0.72
N -0.95 -0.23 -1.97
C -2.03 0.43 0.03
Br -3.30 1.57 -0.78
C -2.37 -0.20 1.17
N -1.57 -1.05 1.89
H 2.79 -0.37 1.16
H 3.78 -0.50 -0.33
H 3.24 1.08 0.28
H 1.17 2.27 1.04
H -0.13 -0.42 -2.54
H -1.89 -0.35 -2.32
H -3.34 -0.00 1.61
H -2.03 -1.68 2.52
H -0.76 -1.44 1.42

Transition state (Å), 11 kcal/mol above it:
C 2.90 -0.01 0.18
C 1.62 -0.08 -0.60
S 1.81 -0.71 -2.19
C 0.43 0.38 -0.07
S 0.46 1.24 1.49
C -0.85 0.28 -0.76
N -0.90 0.02 -2.03
C -2.10 0.40 0.02
Br -3.49 1.42 -0.76
C -2.38 -0.28 1.15
N -1.51 -1.09 1.84
H 2.74 -0.24 1.23
H 3.63 -0.70 -0.24
H 3.32 1.00 0.13
H 1.16 2.30 1.05
H 0.39 -0.39 -2.48
H -1.84 -0.06 -2.39
H -3.35 -0.18 1.60
H -1.92 -1.75 2.47
H -0.69 -1.43 1.36

Product (Å), at 7 kcal/mol:
C 2.72 -0.40 0.44
C 1.44 -0.21 -0.32
S 1.30 -1.31 -1.69
C 0.47 0.66 0.02
S 0.60 1.71 1.45
C -0.80 0.84 -0.74
N -0.73 1.53 -1.82
C -2.01 0.26 -0.16
Br -3.66 0.86 -0.92
C -2.12 -0.67 0.81
N -1.14 -1.28 1.53
H 2.75 0.22 1.33
H 2.85 -1.44 0.72
H 3.57 -0.13 -0.20
H 0.15 2.80 0.83
H 0.37 -0.62 -2.36
H -1.65 1.62 -2.23
H -3.12 -0.97 1.10
H -1.39 -2.12 2.02
H -0.19 -1.24 1.17

Changing bonds at start, saddle and product (Å; atoms numbered as listed): N7–H16 1.02, 1.42, 2.47; S3–H16 2.10, 1.48, 1.34